C=CCBr with 15 partners: lowest computed barriers found (electronic energies, gas phase; relative to separate molecules; products in contact; closed-shell steps only)

barrier and reaction energy in kcal/mol
dimethylborane → CB(C)CCCBr   1.5 ± 0.5   -34.4 ± 0.5
ozone → BrCC1COOO1   3.2 ± 1.8   -56.9 ± 1.8
phosphaethene → CPC/C=C\Br   15.3 ± 0.5   -30.5 ± 0.4
1,3-butadiene → BrCC1CC=CCC1   21.5 ± 0.6   -44.9 ± 0.6
furan → BrC[C@@H]1C[C@@H]2C=C[C@H]1O2   22.3 ± 0.6   -14.2 ± 0.6
isoprene → CC1=CCC(CBr)CC1   24.7 ± 0.6   -45.3 ± 0.6
pyrrole → BrC[C@@H]1C[C@@H]2C=C[C@H]1N2   26.6 ± 0.6   -6.4 ± 0.6
vinyl alcohol → CC(CBr)CC=O   27.2 ± 0.5   -33.8 ± 0.5
boron trifluoride → FB(F)CC(F)CBr   33.6 ± 0.6   +14.6 ± 0.6
methyl vinyl ether → COC(C)C/C=C\Br   38.1 ± 0.6   -22.5 ± 0.6
hydrazine → C=CC[NH2+]N.[Br-]   38.4 ± 0.4   -14.8 ± 0.5
hydrogen peroxide → CC(CBr)OO   41.8 ± 0.5   -22.5 ± 0.4
methanethiol → CSC(C)CBr   42.8 ± 0.4   -25.8 ± 0.4
silane → CC([SiH3])CBr   48.9 ± 2.0   -30.8 ± 0.3
ethanol → CCOC(C)CBr   50.6 ± 0.5   -19.5 ± 0.5